Isomers by computed energy, kJ/mol (gas phase, no zero-point energy; best shapes found; ±3 kJ/mol)

C/C=C(\[C]N)C(=N)N  0
CC=C=C([NH-])C(N)=[NH2+]  46
C/C=C1\C(=N)C1(N)N  66

---

CC(=N)OC(C)(O)C=O  0
CC1=NOCC(C)(O)O1  121
CC(=O)CONC(C)=O  132
CO/N=C(/C)OC(C)=O  136
CC(=O)CO/N=C(/C)O  137
C=C(O)CONC(C)=O  165
C=C(O)CO/N=C(/C)O  178
C=C1NOCC(C)(O)O1  206

---

C=CN[SiH2]OC(F)C#N  0
C/C=[NH+]\[Si@@H]([O-])[C@@H](F)C#N  25
C/C=[NH+]\[Si@@H]([O-])[C@H](F)C#N  29
N#CC(F)[SiH2]OCC=N  102
C/C=N/O[SiH2]C(F)C#N  194
N=C1CC=NO[SiH2]C1F  203
C=CNO[SiH2]C(F)C#N  254

---

CCC(OC(=O)C(N)=O)[SiH2]O  0
CC[C@@H]1OC(=O)[C@@](N)(O)O[SiH2]1  53
C/C=C/[SiH2]OC(N)(O)C(=O)O  62
CC[C@@H]1OC(=O)[C@@]([NH3+])([O-])O[SiH2]1  117

---

O=C1NC(C2=NS2)CO1  0
O=C1NC2CON=C2S1  2
O=C=NC1CONC1=S  41
O=C=NC1CON=C1S  44
OC1=NC2CON=C2S1  57
C/C(N=C=O)=C(/S)N=O  92
O=C=NCCON=C=S  106
O=C/N=C/CON=C=S  186

---

CN/C(N)=C1\CN=CC1C  0
C/C=C1\C=NCN(C)C1N  26
C=NCC(=C\C)/C(N)=N/C  42
C=NC[C@@H]1C(=N)N(C)[C@H]1C  59
C=C/C(CN=C)=C(/N)NC  82